Calculated reaction energies (gas phase, no zero-point energy; reactants and products apart; closed-shell steps only; ±0.6 kcal/mol)

reactant: C=C1NC1CBr.CC1=CON1Cl
product: C[C@]1(CC2=N[C@@H]2CBr)CON1Cl
reaction energy: -34.3 kcal/mol

reactant: CC(F)(S)NO.CN=C(F)F
product: C/N=C(/F)N(O)C(C)(F)S.F
reaction energy: -1.8 kcal/mol

reactant: C/C(C#N)=C(\O)OC=O
product: CC(=C=O)C#N.O=CO
reaction energy: 11.9 kcal/mol

reactant: C/C(C#N)=C(\O)OC=O
product: CC(C#N)(C=O)C(=O)O
reaction energy: -9.3 kcal/mol

reactant: C/C(C#N)=C(\O)OC=O
product: CC(=C=NC=O)C(=O)O
reaction energy: 5.8 kcal/mol